Ring closure (ring of 5): 4 computed examples (gas phase, no zero-point energy)

barrier, reaction energy in kcal/mol
C#CS/C(C)=C(\C)F → CC1=[S+][C-]=CC1(C)F: 50.7 ± 0.7, 26.1 ± 0.6
C=C(C=N)CON=S → [NH-]/C=C1\CO[N+](=S)C1: 38.5 ± 0.6, 21.6 ± 2.1
C=C(CO/C=C\c1cccs1)B(O)O → O[B-](O)=C1COC(/C=C2/C=CC=[S+]2)C1: 40.2 ± 1.0, 35.7 ± 2.2
CB/C(C)=C(/Br)ONC → C[BH-]1C(C)=C(Br)O[NH+]1C: 8.5 ± 0.6, -22.0 ± 0.6